Calculated reactions (gas phase, no zero-point energy; products apart; closed-shell steps only)

reactant: c1cc(C[CH2:1][CH2:2][Br:3])ccn1
product: [BrH:3].c1cc(C[CH:1]=[CH2:2])ccn1
bonds: broken C1–H4, C2–Br3; formed Br3–H4
barrier: 60.0 ± 0.7 kcal/mol
reaction energy: 22.5 ± 0.7 kcal/mol

reactant: Br[CH2:3][CH2:2][CH2:1]c1ccnc[cH:4]1
product: Br[CH:3]=[CH2:2].C1=CC(=[CH2:1])[CH2:4]C=N1
bonds: broken C1–C2, C3–H5; formed C4–H5
barrier: 78.1 ± 0.8 kcal/mol
reaction energy: 58.9 ± 0.7 kcal/mol

reactant: Br[CH2:1]CCc1c[cH:2]nc[cH:3]1
product: Br[C@@H:1]1CCC2=C[CH2:2]N=C[C@H:3]21
bonds: broken C1–H4; formed C1–C3, C2–H4
barrier: 98.5 ± 0.7 kcal/mol
reaction energy: 18.5 ± 0.7 kcal/mol

reactant: CC(=O)C[C@@H](Br)CC[C@H:1]1[CH2:2][O:3]1
product: CC(=O)CC(Br)CC[C:1]([CH3:2])=[O:3]
bonds: broken C1–H4, C2–O3; formed C2–H4
barrier: 61.5 ± 2.2 kcal/mol
reaction energy: -29.6 ± 0.8 kcal/mol

reactant: CC(=O)C[C@@H](Br)C[CH2:1][C@H:2]1C[O:3]1
product: CC(=O)CC(Br)C/[CH:1]=[CH:2]/C[OH:3]
bonds: broken C1–H4, C2–O3; formed O3–H4
barrier: 62.6 ± 0.8 kcal/mol
reaction energy: -10.0 ± 0.8 kcal/mol

reactant: CC(=O)C[C@@H](Br)C[CH2:1][C@H:2]1C[O:3]1
product: CC(=O)CC(Br)C/[CH:1]=[CH:2]\C[OH:3]
bonds: broken C1–H4, C2–O3; formed O3–H4
barrier: 65.5 ± 0.8 kcal/mol
reaction energy: -8.1 ± 0.8 kcal/mol

reactant: CC(=O)C[C@@H](Br)CC[C@H:1]1[CH2:2][O:3]1
product: CC(=O)CC(Br)CC[CH2:1][CH:2]=[O:3]
bonds: broken C1–O3, C2–H4; formed C1–H4
barrier: 65.7 ± 2.2 kcal/mol
reaction energy: -21.9 ± 0.8 kcal/mol

reactant: CC([CH2:1][C@@H](Br)CC[C@H]1CO1)=[O:2]
product: C/C(=[CH:1]\[C@@H](Br)CC[C@H]1CO1)[OH:2]
bonds: broken C1–H3; formed O2–H3
barrier: 68.3 ± 0.8 kcal/mol
reaction energy: 11.0 ± 0.8 kcal/mol

reactant: BrC[CH2:2][CH2:1][O:3]c1cccc[cH:4]1
product: BrC[CH:2]=[CH2:1].C1=CC(=[O:3])[CH2:4]C=C1
bonds: broken C1–O3, C2–H5; formed C4–H5
barrier: 61.1 ± 0.8 kcal/mol
reaction energy: 35.5 ± 0.8 kcal/mol

reactant: BrC[CH2:1]COc1c[cH:3]cc[cH:2]1
product: BrC[C@@H:1]1COC2=C[CH2:3]C=C[C@H:2]21
bonds: broken C1–H4; formed C1–C2, C3–H4
barrier: 103.6 ± 0.8 kcal/mol
reaction energy: 17.7 ± 0.8 kcal/mol

reactant: BrC(CCC([NH2:1])=[O:2])C1CC1
product: BrC(CCC(=[NH:1])[OH:2])C1CC1
bonds: broken N1–H3; formed O2–H3
barrier: 47.7 ± 0.7 kcal/mol
reaction energy: 12.0 ± 0.7 kcal/mol

reactant: O=[C:2]([CH2:1]CC(Br)C1CC1)[NH2:3]
product: O=[C:2]=[CH:1]CC(Br)C1CC1.[NH3:3]
bonds: broken C1–H4, C2–N3; formed N3–H4
barrier: 78.1 ± 0.7 kcal/mol
reaction energy: 40.1 ± 0.7 kcal/mol

reactant: O=[C:2]([CH2:1]CC(Br)C1CC1)[NH2:3]
product: BrC(C[CH3:1])C1CC1.O=[C:2]=[NH:3]
bonds: broken C1–C2, N3–H4; formed C1–H4
barrier: 87.5 ± 0.7 kcal/mol
reaction energy: 17.7 ± 0.7 kcal/mol